Lowest calculated barriers found (electronic energies, gas phase; relative to separate molecules; machine-learned potential, ±0.04 eV)

NCCC(=O)O.Oc1ccccc1
  NCCC(O)(O)C1C=CC=CC1=O   Ea = 1.65 eV, reaction energy 0.93 eV
  NCC[C@@]1(O)O[C@]2(O)C=C[C@H]1C=C2   Ea = 2.40 eV, reaction energy 1.59 eV